Isomers by computed energy, eV (electronic energies, gas phase; best shapes found; from a machine-learned potential, ±0.03 eV)

| isomer | energy |
|---|---|
| CCC1C=NC(C)(C)O1 | 0.00 |
| CCC1CN=C(C)CO1 | 0.31 |
| C=C1CNCC(CC)O1 | 0.72 |
| CC[C@@H]1CN2C[C@@]2(C)O1 | 1.00 |
| C=C1CN1CC(O)CC | 1.99 |

| isomer | energy |
|---|---|
| N#CC(=O)CF | 0.00 |
| O=C=C/N=C/F | 0.55 |
| C=[N+]=C=C([O-])F | 1.38 |
| O=C=C=NCF | 1.70 |
| [O-]C#C/[NH+]=C\F | 2.13 |

| isomer | energy |
|---|---|
| CC1NN=C(Cl)C1=O | 0.00 |
| C=CC(=O)/C(Cl)=N\N | 0.68 |
| C=C/C(O)=C(\Cl)N=N | 1.07 |

| isomer | energy |
|---|---|
| O=C(F)C(Cl)=C=C1C=C1 | 0.00 |
| O=C(F)/C(Cl)=C1\C2=CC21 | 0.60 |
| FC1=C(Cl)C2=C3[C@@H]2[C@H]3O1 | 2.87 |